Isomers, calculated energies in eV (gas phase, no zero-point energy; best shapes found; ±0.03 eV)

C=CCNC(=O)/C=C(\N)F < N/C(F)=C\C1=NCCCO1 < C=CCNC(=O)/C=C(/N)F < N/C(F)=C/C1=NCCCO1 < NC(F)=C=C1NCCCO1
0.00, 0.13, 0.36, 0.51, 1.82

C=C(BC)C(=N)F < CBC1CN=C1F < CBC1=C(F)NC1
0.00, 0.66, 0.71